Addition, calculated (electronic energies, gas phase; relative to separate molecules; ±4 kJ/mol)

reaction energy, barrier in kJ/mol
C1=CCC=CC1.N/C(F)=C\[SiH3] → N[C@H](F)[C@H]([SiH3])[C@H]1C=CC=CC1: -74, 189
CC#COCO.CO/C(Br)=C\O → C/C=C(\OCO)C(Br)(C=O)OC: -212, 104
C=COC(N)=S.CC(N)CCP → C[C@@H](CCP)N[C@@H](C)OC(N)=S: -106, 209
C/C(=C/O)NN.C=NC(C)(O)N1OO1 → C/C(=C/O)NNCNC(C)(O)N1OO1: -83, 159
CCNC(F)=S.COBC(=O)F → CC/N=C(/F)SC(O)(F)BOC: +51, 145
N=C(Cl)CCCl.O=C1CC=C1S → OC1(N/C(Cl)=C\CCl)CC=C1S: +9, 185
NC/C(N)=C\O.S=C1COCS1 → N=C(CN)[C@H](O)[C@]1(S)COCS1: -75, 50
CCC#CN.CS/C(S)=C/Cl → CC=C=C(N)[C@H](Cl)[C@@H](S)SC: -105, 137
C=COC(=O)Cl.CC1=C(F)C1F → C=C1[C@H](F)[C@]1(F)[C@@H](C)OC(=O)Cl: -136, 177
C=COC(=O)Cl.CC1=C(F)C1F → C=C1[C@H](F)[C@]1(F)CCOC(=O)Cl: -133, 147